Easiest reactions found, calculated (electronic energies, gas phase; products apart; from a machine-learned potential, ±0.018 eV)

**CB([SiH3])C(=O)F**
→ C[B-](F)([SiH3])C#[O+]: barrier 0.20 eV, ΔE -1.18 eV
→ C=[B-]([SiH3])C#[O+].F: barrier 1.72 eV, ΔE 0.83 eV
→ CB1OC1(F)[SiH3]: barrier 2.42 eV, ΔE -0.18 eV
→ CC1(F)OB1[SiH3]: barrier 2.93 eV, ΔE 0.08 eV